Computed reactions and their energies (gas phase, electronic energies; products apart; ±1.8 kJ/mol)

reaction, reaction energy (kJ/mol)
N[C@@H]1O[C@@H]1C=O -> N=CO/C=C\O | -32
N[C@@H]1O[C@@H]1C=O -> NC1OC=CO1 | -38
N[C@@H]1O[C@@H]1C=O -> NCC(=O)C=O | -70
N[C@@H]1O[C@@H]1C=O -> [NH2+]=CO/C=C/[O-] | +119
N[C@@H]1O[C@@H]1C=O -> O[C@H]1N[C@@H]2O[C@@H]21 | +79
N[C@@H]1O[C@@H]1C=O -> NC(=O)CC=O | -171
N[C@@H]1O[C@@H]1C=O -> N=CC(O)C=O | -52
COC(Cl)NC(=O)C#N -> CO/C=[NH+]/C([O-])(Cl)C#N | +124
COC(Cl)NC(=O)C#N -> CO/C=N/C(=O)C#N.Cl | +57
COC(Cl)NC(=O)C#N -> COC(Cl)/N=C(/O)C#N | +53
COC(Cl)NC(=O)C#N -> CO.N#CC(=O)/N=C/Cl | +132
COC(Cl)NC(=O)C#N -> CCl.N#CC(=O)NC=O | -4
COC(Cl)NC(=O)C#N -> C#N.COC(Cl)N=C=O | +62